Calculated reaction path (gas phase, electronic energies; ±0.6 kcal/mol)

CC1CC/C(=C/N)C1=O → CC1CCC(C=N)=C1O ([1,5] hydrogen shift)

20
reactant, positions in Å
C -0.222 -1.526 2.067
C -0.649 -0.923 0.744
C -0.095 -1.600 -0.514
C -0.156 -0.519 -1.607
C 0.088 0.747 -0.830
C 0.536 1.945 -1.292
N 0.719 3.025 -0.508
C -0.206 0.526 0.571
O -0.117 1.346 1.482
H -0.579 -0.919 2.895
H 0.866 -1.569 2.128
H -0.610 -2.537 2.179
H -1.745 -0.904 0.683
H 0.949 -1.870 -0.332
H -0.635 -2.506 -0.781
H -1.147 -0.516 -2.070
H 0.574 -0.688 -2.399
H 0.772 2.078 -2.341
H 1.090 3.875 -0.881
H 0.518 2.926 0.477

20
transition state, 11 kcal/mol above the reactant
C 0.152 -1.843 1.740
C -0.565 -0.900 0.789
C -0.661 -1.390 -0.665
C -0.678 -0.123 -1.548
C 0.070 0.865 -0.692
C 0.632 2.117 -0.995
N 1.197 2.790 -0.023
C 0.123 0.429 0.621
O 0.666 1.084 1.588
H -0.389 -2.785 1.829
H 0.241 -1.400 2.729
H 1.155 -2.059 1.374
H -1.568 -0.691 1.179
H -1.523 -2.034 -0.834
H 0.238 -1.966 -0.890
H -1.704 0.203 -1.736
H -0.211 -0.302 -2.516
H 0.605 2.518 -2.006
H 1.601 3.682 -0.259
H 1.050 2.060 1.036

20
product, 7 kcal/mol relative to the reactant
C 0.168 -1.862 1.725
C -0.561 -0.901 0.802
C -0.671 -1.377 -0.657
C -0.647 -0.104 -1.527
C 0.091 0.873 -0.650
C 0.636 2.149 -1.018
N 1.201 2.899 -0.129
C 0.122 0.423 0.631
O 0.642 1.053 1.675
H -0.367 -2.808 1.787
H 0.259 -1.449 2.728
H 1.172 -2.060 1.349
H -1.560 -0.704 1.211
H -1.549 -1.996 -0.831
H 0.212 -1.978 -0.884
H -1.662 0.244 -1.741
H -0.159 -0.279 -2.486
H 0.560 2.460 -2.061
H 1.544 3.765 -0.526
H 0.997 1.908 1.320

Changing bonds at start, saddle and product (Å; atoms numbered as listed): N7–H20 1.01, 1.29, 1.77; O9–H20 1.98, 1.19, 0.99